Calculated start, saddle point and product (gas phase, no zero-point energy; machine-learned potential, ±0.6 kcal/mol)

C/N=C/C(=C=S)COC → COCC1=CN(C)C1=S (ring closure (ring of 4))

Start (Å)
C -0.723 3.320 0.327
N -0.445 2.095 1.045
C -0.059 1.102 0.354
C 0.264 -0.201 0.941
C 0.177 -0.398 2.245
S 0.087 -0.622 3.773
C 0.668 -1.325 0.036
O -0.446 -1.695 -0.751
C -0.103 -2.700 -1.679
H -1.762 3.601 0.493
H -0.544 3.238 -0.751
H -0.104 4.119 0.732
H 0.057 1.157 -0.736
H 1.029 -2.177 0.618
H 1.485 -0.993 -0.619
H 0.674 -2.353 -2.368
H -1.000 -2.940 -2.239
H 0.259 -3.600 -1.171

Saddle point (Å), 24.4 kcal/mol above the start
C -0.682 3.302 0.911
N -0.729 1.869 0.741
C -0.149 1.225 -0.249
C 0.215 -0.012 0.326
C -0.070 0.348 1.631
S 0.014 0.144 3.195
C 0.648 -1.312 -0.230
O -0.417 -1.903 -0.955
C -0.029 -3.143 -1.502
H -1.575 3.644 1.427
H -0.617 3.793 -0.062
H 0.190 3.588 1.501
H 0.058 1.644 -1.229
H 0.960 -1.967 0.592
H 1.510 -1.183 -0.897
H 0.820 -3.026 -2.183
H -0.880 -3.532 -2.055
H 0.247 -3.853 -0.717

Product (Å), +9.7 kcal/mol from the start
C -0.492 3.164 1.100
N -0.849 1.898 0.480
C -0.072 1.359 -0.616
C 0.136 0.148 -0.057
C -0.524 0.674 1.167
S -0.699 0.249 2.705
C 0.655 -1.178 -0.443
O -0.415 -1.986 -0.892
C 0.007 -3.313 -1.112
H -1.054 3.258 2.026
H -0.774 3.976 0.435
H 0.577 3.228 1.326
H 0.153 1.862 -1.544
H 1.135 -1.644 0.426
H 1.410 -1.075 -1.231
H 0.795 -3.358 -1.871
H -0.857 -3.871 -1.460
H 0.382 -3.765 -0.189

Changing bonds at start, saddle and product (Å; atoms numbered as listed): N2–C5 2.84, 1.88, 1.44